Addition: 15 computed examples (gas phase, electronic energies; relative to separate molecules; closed-shell steps only)

barrier, reaction energy in kcal/mol
- CC1=C(F)NC1.[SiH3]/C=C\C=S → C[C@@]1([C@@H](C=[SiH2])C=S)CN[C@H]1F: 37.9 ± 0.8, -9.4 ± 0.8
- CC/C=C/F.N[C@@H]1[C@@H](O)[C@H]1Cl → CC[C@H](CF)O[C@@H]1[C@@H](N)[C@@H]1Cl: 59.3 ± 0.8, -15.8 ± 0.8
- C/C(=C/N)CP.Clc1ncno1 → C/C(=C\P)[C@@H](N)[C@@H]1N=C(Cl)ON1: 44.8 ± 0.8, 4.8 ± 0.8
- CCOC(O)Cl.OC(=S)C1C=C1 → CCO[C@@H](Cl)OS[C@H](O)C1C=C1: 77.1 ± 0.8, 16.2 ± 0.8
- C/C(O)=C(\C)Cl.[C-]#[N+]CC=N → CC(=O)C(C)(Cl)[C]NCC=N: 29.0 ± 0.8, 1.7 ± 0.8
- C1=CNPC1.N=COCC=O → O=CCO/C=N\C1CNPC1: 65.7 ± 0.8, -10.2 ± 0.8
- COC(F)N=N.SC[SiH2]Cl → CO[C@@H](F)NN[Si@H](Cl)CS: 41.4 ± 2.1, -45.7 ± 0.7
- O/C=C/NS.O=C=C1C2SN12 → O=C[C@@H](NS)/C(O)=C1\[C@@H]2SN12: 2.5 ± 0.8, -35.0 ± 0.8
- N=N/C=C/S.S=C1SC=C1Cl → [S-]C1=C(Cl)C(/[NH+]=N\C=C\S)S1: 8.2 ± 0.8, -1.0 ± 2.2
- C=NNPNC.O=C=CC1=NNN1 → C=NNP(NC)O/C=C/C1=NNN1: 20.1 ± 0.9, -33.3 ± 0.9
- CC1=C(Br)PC1.NCC1CN1S → C[C@@]1(SN2C[C@H]2CN)CP[C@H]1Br: 35.3 ± 0.8, -23.9 ± 0.8
- C=C=CN1CN1.OCNF → C=CC(N(F)CO)N1CN1: 48.9 ± 0.7, -33.1 ± 0.7
- C=C(N)BOC.CC(N)/C=C/S → CO[BH-](C(C)=[NH2+])C(C=S)C(C)N: 14.3 ± 0.8, -5.9 ± 0.8
- CN(C=S)SS.CN1SC1CCl → CN(SS)[C@@H](S)CN1S[C@@H]1CCl: 70.8 ± 0.9, -7.1 ± 0.8
- C1=CNOC1.CC1C[BH2-][OH+]C1 → CC1C[OH+][BH-](C2CNOC2)C1: 81.6 ± 0.8, -39.3 ± 0.8